[1,3] hydrogen shift: 25 computed examples (electronic energies, gas phase; closed-shell steps only)

(barrier, reaction energy; kJ/mol)
N#CC1=C=C(S)OCC1 → N#CC1=CC(=S)OCC1: 64 ± 3, -204 ± 3
CC1CCCC=C1C(O)=S → CC1CCCC=C1C(=O)S: 117 ± 3, -7 ± 3
C=CC(N)(S)CO → C=CC([NH3+])([S-])CO: 124 ± 2, +60 ± 2
CCC1BCCC(=N)N1 → CCC1BCCC(N)=N1: 183 ± 3, -3 ± 3
NC(Cl)(NC=O)C(S)S → NC(Cl)(/N=C/O)C(S)S: 201 ± 3, +48 ± 3
CS(=O)COB(O)O → [CH2-][S+](O)COB(O)O: 222 ± 2, +129 ± 2
CS(=O)COB(O)O → C[S+](O)[CH-]OB(O)O: 222 ± 2, +125 ± 2
COC(=O)C[N+]#N → C[OH+]C(=O)C=[N+]=[N-]: 235 ± 2, +109 ± 2
C=C(N=O)C(C)=S → C=C(S)C(=C)N=O: 241 ± 2, +16 ± 2
C=CCNC(=S)CC → C=CCN/C(S)=C\C: 244 ± 2, +86 ± 2
C[C@@](N)(Br)SC(=S)C[C@@H]1CO1 → C[C@@](N)(Br)S/C(S)=C/[C@@H]1CO1: 258 ± 3, +36 ± 3
CC(/C=C/Cl)N=O → CC(/C=C/Cl)=N\O: 260 ± 2, -82 ± 2
C1=NPCC1 → C1CN=PC1: 272 ± 2, +7 ± 1
C/C(N)=C(\C)C(C)CS → CC(=N)[C@@H](C)[C@H](C)CS: 276 ± 3, -14 ± 3
C/C(=N\S)C(C)CS → C/C(CS)=C(\C)NS: 280 ± 2, +40 ± 2
C=C1SC(C)=C1PC → C=C1SC(C)/C1=P/C: 285 ± 2, -2 ± 2
CC(C)CC(N)CBr → CC(C)CC([NH3+])[CH-]Br: 286 ± 2, +260 ± 2
CO/C(C)=C/[SiH3] → COC(C)C=[SiH2]: 288 ± 2, +92 ± 2
FC1=C=NC2NC2=NS1 → FC1=C=NC2N=C2NS1: 288 ± 3, +14 ± 3
CC[SiH](N)CF → CC[SiH]([NH3+])[CH-]F: 292 ± 2, +248 ± 2
CC(=O)COB(O)O → C=C(O)COB(O)O: 293 ± 2, +46 ± 2
CC/C=C/C(C)(N)CC=O → CC/C=[C-]/C(C)([NH3+])CC=O: 307 ± 3, +267 ± 3
C=C1NC(=O)C(=C)C1C → C=C1C(=O)N=C(C)C1C: 309 ± 3, +18 ± 3
CS(=O)(=O)[C@@H]1C[C@@H]2CCC[C@H]1C2 → CS(=O)(O)=C1CC2CCCC1C2: 313 ± 4, +202 ± 4
CC(F)C(=N)CN → CC(F)/C(N)=C\N: 357 ± 2, +12 ± 2